Easiest reactions found, calculated (gas phase, electronic energies; reactants and products apart; closed-shell steps only; machine-learned potential)

{
 "reactant": "C=C=NCCC.S=C1CCC1S",
 "reactions_kcal_mol": [
  {
   "product": "CCC/N=C(/C)SC1CCC1=S",
   "reaction_energy": -35,
   "barrier": 18,
   "error": 1,
   "type": "addition"
  },
  {
   "product": "CSC1CCC1=S.[C-]#[N+]CCC",
   "reaction_energy": -9,
   "barrier": 48,
   "error": 1
  }
 ]
}


{
 "reactant": "C=C1NCCC=C(C)C1S",
 "reactions_kcal_mol": [
  {
   "product": "C=C1NCCC[C@]2(C)S[C@H]12",
   "reaction_energy": -4,
   "barrier": 55,
   "error": 1
  },
  {
   "product": "C=C/C=C(/C)C(S)C(C)=N",
   "reaction_energy": 4,
   "barrier": 58,
   "error": 1
  },
  {
   "product": "CC1=CCCN=C(C)C1S",
   "reaction_energy": -5,
   "barrier": 62,
   "error": 1,
   "type": "[1,3] hydrogen shift"
  },
  {
   "product": "C=CNCC/C=C(/C)C=S",
   "reaction_energy": 13,
   "barrier": 114,
   "error": 1
  }
 ]
}


{
 "reactant": "CC=C=NC(F)=C=O",
 "reactions_kcal_mol": [
  {
   "product": "CC1C#[N+]C(F)=C1[O-]",
   "reaction_energy": 14,
   "barrier": 26,
   "error": 2,
   "type": "ring closure (ring of 5)"
  },
  {
   "product": "C=CC1=NC1(F)C=O",
   "reaction_energy": -11,
   "barrier": 63,
   "error": 1
  },
  {
   "product": "C=C/C=N/C(F)=C=O",
   "reaction_energy": -14,
   "barrier": 71,
   "error": 1,
   "type": "[1,3] hydrogen shift"
  },
  {
   "product": "CC#C/N=C(\\F)C=O",
   "reaction_energy": -13,
   "barrier": 73,
   "error": 1,
   "type": "[1,5] hydrogen shift"
  }
 ]
}


{
 "reactant": "[BH3-]OC(=[OH+])CCl",
 "reactions_kcal_mol": [
  {
   "product": "BOC(O)CCl",
   "reaction_energy": -23,
   "barrier": 18,
   "error": 1,
   "type": "[1,3] hydrogen shift"
  }
 ]
}


{
 "reactant": "C/C(=N\\SCCF)C(C)(C)C",
 "reactions_kcal_mol": [
  {
   "product": "CC(=N)C(C)(C)C.FCC=S",
   "reaction_energy": 21,
   "barrier": 53,
   "error": 1
  },
  {
   "product": "C=CS/N=C(\\C)C(C)(C)C.F",
   "reaction_energy": 13,
   "barrier": 64,
   "error": 1,
   "type": "loss of hydrogen fluoride"
  },
  {
   "product": "C=CF.CC(N=S)C(C)(C)C",
   "reaction_energy": 47,
   "barrier": 65,
   "error": 2
  },
  {
   "product": "C=C(N=S)C(C)(C)C.CCF",
   "reaction_energy": 45,
   "barrier": 80,
   "error": 2
  }
 ]
}


{
 "reactant": "NC(=C=O)/C=C/S",
 "reactions_kcal_mol": [
  {
   "product": "NC1=CC(S)C1=O",
   "reaction_energy": -10,
   "barrier": 19,
   "error": 1,
   "type": "ring closure (ring of 4)"
  },
  {
   "product": "[NH2+]=C1C([O-])=CC1S",
   "reaction_energy": 11,
   "barrier": 53,
   "error": 1
  },
  {
   "product": "NC(=C=O)CC=S",
   "reaction_energy": 4,
   "barrier": 59,
   "error": 1,
   "type": "[1,3] hydrogen shift"
  }
 ]
}